Isomers by computed energy, kcal/mol (electronic energies, gas phase; best shapes found; machine-learned potential, ±0.5 kcal/mol)

C=CC[C@H]1CC[C@@H](C=C)CC1 < C=CC[C@@H]1CC[C@H]2C[C@@H]1[C@@H]2C < C=C/C=C/CCC(C=C)CC < C=C=CCCC(CC)CC=C
0.0, 6.6, 15.2, 31.8

COC(=O)/C(OC)=C(/C)S < CO/C(O)=C(\OC)C(C)=S < C=C(S)/C(OC)=C(\O)OC
0.0, 5.7, 29.8